Reactions found by calculation (gas phase, no zero-point energy; products apart; closed-shell steps only; from a machine-learned potential)

C=CC/C(C[CH:1]1[CH2:2][O:3]1)=N/O → C=CC/C(C[CH2:1][CH:2]=[O:3])=N/O (rearrangement): broken C1–O3, C2–H4; formed C1–H4; barrier 62.8 ± 2.1 kcal/mol, reaction energy -20.9 ± 0.7 kcal/mol

C=C[CH2:2]/C(CC1CO1)=[N:1]/O → C=C/[CH:2]=C(\CC1CO1)[NH:1]O ([1,3] hydrogen shift): broken C2–H3; formed N1–H3; barrier 63.7 ± 0.7 kcal/mol, reaction energy 8.8 ± 0.7 kcal/mol

C=CC/C(C[CH:1]1[CH2:2][O:3]1)=N/O → C=CC/C(C[C:1]([CH3:2])=[O:3])=N/O (rearrangement): broken C1–H4, C2–O3; formed C2–H4; barrier 64.6 ± 2.1 kcal/mol, reaction energy -28.6 ± 0.7 kcal/mol

C1OC1C/[C:1](C[CH:3]=[CH2:4])=N\[OH:2] → C1O[C@@H]1C[C@:1]1(N=[O:2])C[C@@H:3]1[CH3:4] (rearrangement): broken O2–H5; formed C1–C3, C4–H5; barrier 71.4 ± 0.7 kcal/mol, reaction energy 17.8 ± 0.7 kcal/mol

C=CC/C(=N/[OH:2])[CH2:1][CH:3]1CO1 → C1O[CH2:3]1.C=CCC(N=[O:2])=[CH2:1] (fragmentation): broken C1–C3, O2–H4; formed C3–H4; barrier 81.2 ± 0.7 kcal/mol, reaction energy 42.2 ± 0.7 kcal/mol

---

COc1ccc(/C(CS([CH3:1])=[O:2])=N/O)cc1 → COc1ccc(/C(C[S+]([CH2-:1])[OH:2])=N/O)cc1 ([1,3] hydrogen shift): broken C1–H3; formed O2–H3; barrier 55.9 ± 1.1 kcal/mol, reaction energy 29.6 ± 1.1 kcal/mol

COc1ccc(/[C:1](C[S:3](C)=[O:4])=N/[OH:2])cc1 → COc1ccc([C:1](C[S:3]C)(N=[O:2])[OH:4])cc1 (rearrangement): broken O2–H5, S3–O4; formed C1–O4, O4–H5; barrier 81.8 ± 2.4 kcal/mol, reaction energy 1.2 ± 1.1 kcal/mol